Calculated start, saddle point and product (gas phase, no zero-point energy; machine-learned potential, ±0.6 kcal/mol)

CCSCN=C1CC1 → C=NC(=C)CSCC

19
reactant, positions in Å
C -2.01 -2.12 0.92
C -0.57 -1.70 0.72
S -0.32 -1.23 -1.01
C 1.43 -0.78 -0.93
N 1.79 0.38 -0.10
C 1.09 1.42 -0.21
C -0.02 2.16 -0.80
C 0.93 2.80 0.24
H -2.26 -2.98 0.31
H -2.69 -1.31 0.66
H -2.18 -2.38 1.97
H -0.32 -0.85 1.35
H 0.12 -2.51 0.96
H 1.98 -1.63 -0.56
H 1.74 -0.60 -1.96
H 0.07 2.50 -1.83
H -1.03 1.92 -0.49
H 1.64 3.54 -0.10
H 0.54 2.96 1.23

19
transition state, 30.1 kcal/mol above the reactant
C -1.97 -1.79 0.89
C -0.52 -1.40 0.64
S -0.29 -1.01 -1.11
C 1.52 -0.66 -1.11
N 1.93 0.39 -0.23
C 1.01 1.28 -0.03
C -0.22 1.38 -0.78
C 1.03 2.54 0.58
H -2.25 -2.66 0.31
H -2.64 -0.98 0.63
H -2.11 -2.02 1.95
H -0.24 -0.53 1.23
H 0.16 -2.21 0.89
H 2.01 -1.59 -0.84
H 1.74 -0.45 -2.16
H -0.16 1.56 -1.84
H -1.15 1.66 -0.29
H 1.91 3.16 0.59
H 0.13 2.92 1.05

19
product, -20.1 kcal/mol relative to the reactant
C -2.35 -0.61 1.08
C -1.05 -1.34 0.84
S -0.51 -1.33 -0.89
C 2.67 -0.25 -1.47
N 2.40 0.51 -0.48
C 1.06 0.87 -0.22
C -0.08 0.42 -1.09
C 0.85 1.63 0.86
H -3.16 -1.04 0.50
H -2.27 0.45 0.82
H -2.62 -0.66 2.14
H -0.24 -0.94 1.45
H -1.15 -2.40 1.08
H 3.71 -0.49 -1.65
H 1.93 -0.67 -2.15
H 0.16 0.53 -2.15
H -0.95 1.03 -0.89
H 1.68 1.94 1.47
H -0.15 1.96 1.13

Changing bonds at start, saddle and product (Å; atoms numbered as listed): S3–C4 1.81, 1.85, 3.42; C7–C8 1.55, 2.18, 2.47; S3–C7 3.41, 2.41, 1.82